Calculated reaction path (electronic energies, gas phase; from a machine-learned potential, ±2 kJ/mol)

C[Si]1(C)CCC1 → C=C.C=[Si](C)C (retro-[2+2] cycloaddition)

18
reactant, positions in Å
C 1.237 -0.191 -1.692
Si 0.409 0.153 -0.056
C 1.553 1.145 1.035
C -0.440 -1.321 0.752
C -1.812 -0.616 0.485
C -1.376 0.746 -0.152
H 1.520 0.739 -2.190
H 0.575 -0.741 -2.361
H 2.143 -0.783 -1.554
H 1.072 1.397 1.980
H 1.848 2.076 0.547
H 2.461 0.584 1.259
H -0.341 -2.286 0.258
H -0.234 -1.465 1.813
H -2.430 -1.195 -0.199
H -2.386 -0.477 1.400
H -1.793 0.917 -1.143
H -1.626 1.606 0.468

18
transition state, 263 kJ/mol above the reactant
C 0.984 -0.316 -1.659
Si 0.159 0.391 -0.155
C 1.288 1.041 1.165
C -0.226 -1.567 0.829
C -1.416 -0.853 0.594
C -1.220 1.434 -0.509
H 1.352 0.510 -2.272
H 0.271 -0.879 -2.261
H 1.820 -0.969 -1.410
H 0.737 1.221 2.089
H 1.693 1.999 0.830
H 2.114 0.364 1.380
H 0.103 -2.322 0.131
H 0.254 -1.522 1.794
H -2.057 -1.124 -0.230
H -1.912 -0.342 1.404
H -1.866 1.221 -1.354
H -1.697 2.001 0.283

18
product, 194 kJ/mol relative to the reactant
C 0.758 0.123 -1.828
Si -0.022 1.172 -0.509
C 1.068 1.464 0.966
C 0.215 -2.397 1.194
C -0.960 -1.809 0.983
C -1.590 1.817 -0.646
H 1.658 0.595 -2.222
H 0.063 -0.036 -2.651
H 1.042 -0.848 -1.420
H 0.552 2.067 1.712
H 1.987 1.975 0.682
H 1.344 0.511 1.419
H 0.662 -3.048 0.455
H 0.762 -2.253 2.116
H -1.509 -1.956 0.063
H -1.411 -1.162 1.720
H -2.214 1.635 -1.510
H -2.027 2.437 0.126

Changing bonds at start, saddle and product (Å; atoms numbered as listed): Si2–C4 1.88, 2.23, 3.96; C5–C6 1.57, 2.55, 4.02